Calculated reactions, lowest barriers found (gas phase, electronic energies; reactants and products apart; closed-shell steps only; machine-learned potential, ±3 kJ/mol)

# C1=NCCN1.CCP(C)S

| product | barrier (kJ/mol) | reaction energy (kJ/mol) | kind |
|---|---|---|---|
| CCP(C)SC1NCCN1 | 42 | -32 | addition |
| CCP(C)SCCNC=N | 252 | -56 |  |
| CP(S)CCC1NCCN1 | 313 | -33 | addition |


# C=C=C(S)OC.CCC(O)C=O

| product | barrier (kJ/mol) | reaction energy (kJ/mol) | kind |
|---|---|---|---|
| C=C(C(=S)OC)[C@@H](O)[C@@H](O)CC | 67 | -189 | addition |
| C=C(OCC(O)CC)C(=S)OC | 138 | -154 | addition |
| C=C[C@@](S)(OC)O[C@H](C=O)CC | 153 | -120 | addition |
| C=C=C(OC)SC=O.CCCO | 278 | 7 |  |


# F[C@@H]1C2=CO[C@@H]1O2

| product | barrier (kJ/mol) | reaction energy (kJ/mol) | kind |
|---|---|---|---|
| F[C@H]1[C@H]2O[C][C@@H]1O2 | 24 | -101 | [1,2] shift of a group |


# C=C=C1OOC1=C=O.N=C(Cl)CF

| product | barrier (kJ/mol) | reaction energy (kJ/mol) | kind |
|---|---|---|---|
| C#C[C@@]1([C@](N)(Cl)CF)OOC1=C=O | 131 | -70 | addition |


# C=C(SC=N)C1=CCC1Cl

| product | barrier (kJ/mol) | reaction energy (kJ/mol) | kind |
|---|---|---|---|
| C#N.CC(=S)C1=CCC1Cl | 138 | 28 | loss of hydrogen cyanide |
| C=C1S[C@@H](Cl)N[C@H]2CC=C12 | 144 | -3 |  |
| C=C/C(=C/Cl)C(=C)SC=N | 151 | -8 | ring opening |
| N=CSC1=C2[C@@H](C1)C[C@H]2Cl | 233 | 132 | ring closure (ring of 4) |
| C/C(SC=N)=C1\C=CC1Cl | 358 | 15 | [1,5] hydrogen shift |


# C[SiH](F)C1(C)C[SiH2]C1

| product | barrier (kJ/mol) | reaction energy (kJ/mol) | kind |
|---|---|---|---|
| C[C@@H]1C[SiH2]C[Si@@]1(C)F | 253 | -126 |  |
| CC1(C)C[SiH2]C[SiH]1F | 334 | -79 |  |
| C[Si@H]1C[C@@](C)([SiH2]F)C1 | 349 | 5 |  |
| C=C(C)C[SiH2][SiH](C)F | 368 | 21 |  |


# N=C1CCC1(S)Cl

| product | barrier (kJ/mol) | reaction energy (kJ/mol) | kind |
|---|---|---|---|
| NC1(Cl)CCC1=S | 96 | -10 |  |
| Cl.N=C1CCC1=S | 193 | 55 | loss of hydrogen chloride |
| Cl.N=C1CC=C1S | 203 | 73 | loss of hydrogen chloride |
| CCC(=N)C(=S)Cl | 304 | -31 |  |
| CCC1(Cl)SC1=N | 315 | -3 |  |
| CCC(S)(Cl)C#N | 358 | -60 |  |


# CC[C@@H](C)[C@]1(C)CN1C

| product | barrier (kJ/mol) | reaction energy (kJ/mol) | kind |
|---|---|---|---|
| [CH2-]/[N+](C)=C(\C)C(C)CC | 208 | 95 | ring opening |
| CC[C@@H](C)[C@@H](C)/C=N\C | 265 | -50 |  |
| C=C(CNC)C(C)CC | 275 | -29 |  |
| CC1=CN1C.CCCC | 529 | 252 |  |